Isomers by computed energy, kcal/mol (electronic energies, gas phase; best shapes found; from a machine-learned potential)

N#CC(=O)CCCCl  0.0
N#CC1(Cl)CCCO1  2.2 ± 0.6
N#C/C(Cl)=C/CCO  11.8 ± 0.6
C=CCC(O)(Cl)C#N  11.9 ± 0.6
N=C=C(Cl)CCC=O  27.9 ± 0.6

---

F/C(Br)=C1\C=CCC1  0.0
C=CC1=CCC1(F)Br  19.7 ± 0.6
C=CC(C=C)=C(F)Br  20.3 ± 0.6

---

C=C(C)/N=C(\C)CCO  0.0
C=C(CCO)N=C(C)C  0.5 ± 0.6
C=C(C)N/C(C)=C\CO  6.0 ± 0.6
CC(CCO)N=C1CC1  27.4 ± 0.6

---

O/N=N\C=C\Cc1cc[nH]c1  0.0
C=CC(/N=N\O)=C1\C=CNC1  18.1 ± 0.8
O/N=N\C1=CCC12C=CNC2  32.0 ± 0.8
O=N/N=C1\CCC12C=CNC2  33.0 ± 0.8
ON1N=C=CCC2=CC1NC2  53.0 ± 0.8

---

N=[S+]N(N=O)S[O-]  0.0
O=Nn1s[nH]os1  13.8 ± 2.1
O=NONSN=S  17.1 ± 2.1

---

CC/C=C(/Cl)C(C)=O  0.0
C=C/C(Cl)=C(/C)OC  21.3 ± 0.6
COC1(C)CC=C1Cl  28.3 ± 0.6